Computed reactions and their energies (gas phase, electronic energies; products apart; closed-shell steps only; ±0.6 kcal/mol)

From C=C(NO)C1=C(PCl)C1=O
1. C=C(NO)C1=C(O)C/1=P/Cl; energy change 8.6 kcal/mol
2. C/C(=N/O)C1=C(PCl)C1=O; energy change -11.4 kcal/mol
3. C=C(NO)C1C(=C=O)P1Cl; energy change -18.2 kcal/mol

---

From O=CSCCC(O)CF
1. C=CC(O)CF.OC=S; energy change 30.5 kcal/mol
2. C=C(O)CCSC=O.F; energy change 11.4 kcal/mol
3. O.O=CSC/C=C/CF; energy change 16.3 kcal/mol
4. F.O=CCCCSC=O; energy change 3.8 kcal/mol
5. O.O=CSCC/C=C\F; energy change 16.6 kcal/mol
6. O.O=CSCC/C=C/F; energy change 15.9 kcal/mol
7. O=C[C@H](F)[C@H](O)CCS; energy change 9.6 kcal/mol

---

From N#C[C@]1(F)SCSC[C@@H]1CF
1. F.N#CC1=C(CF)CSCS1; energy change 5.8 kcal/mol
2. C=C1CSCSC1(F)C#N.F; energy change 12.3 kcal/mol
3. N=C=C(F)SCSC/C=C\F; energy change 48.1 kcal/mol
4. N#C[C@]1(F)SCSCC[C@@H]1F; energy change 4.6 kcal/mol

---

From CCCC1=CNOS1
1. CCC/C([S-])=C/[NH+]=O; energy change -14.3 kcal/mol
2. CCCC(C=N)=S=O; energy change -38.8 kcal/mol
3. C=C.C=C1CNOS1; energy change 24.9 kcal/mol